[1,5] hydrogen shift: 24 computed examples (electronic energies, gas phase; closed-shell steps only)

(barrier, reaction energy; kcal/mol)
CC(=O)CN[O-]>>C=C([O-])CNO  3.0 ± 0.4  -14.3 ± 0.4
C=C1CN=C/C1=C/C>>C=CC1=C(C)CN=C1  36.8 ± 0.6  -4.5 ± 0.6
C=NC(=S)C(F)=C=N>>C=N/C(S)=C(\F)C#N  22.7 ± 0.6  -16.9 ± 0.6
CC1=CC=CCO1>>CC1C=CC=CO1  48.6 ± 0.3  1.7 ± 0.3
CCC1=CC[SiH](SC)C=C1Cl>>CCC1=C(Cl)C=[Si](SC)CC1  44.5 ± 0.8  22.3 ± 0.8
C=C(C)/C=N/CCCOC>>COCC/C=N/C=C(C)C  86.2 ± 0.7  -2.1 ± 0.7
CS(=O)(=O)CN[O-]>>C=S(=O)([O-])CNO  2.4 ± 0.5  -3.2 ± 0.5
C#CC1=C(N)COBC1=N>>C=C=C1C(=N)BOCC1=N  46.4 ± 0.7  7.8 ± 0.7
N#Cc1ccc(CN[O-])cc1>>N#Cc1c[c-]c(CNO)cc1  8.4 ± 0.8  5.6 ± 0.8
Cc1ccc(CN[O-])cc1>>Cc1c[c-]c(CNO)cc1  13.9 ± 0.7  13.4 ± 0.7
[O-]NCc1ccc(Cl)cc1>>ONCc1[c-]cc(Cl)cc1  8.6 ± 0.7  6.0 ± 0.7
C=CC1=CC(C)=NC1>>C=CC1C=NC(C)=C1  33.6 ± 0.6  9.2 ± 0.6
CC(CN)CC1=NCC=C1>>CC(CN)CC1=CCC=N1  30.4 ± 0.7  3.2 ± 0.7
C=NC(=S)C(F)=C=N>>C=[NH+]/C([S-])=C(/F)C#N  31.4 ± 0.6  -8.6 ± 0.6
CSC(=C=O)/C=N\C(C)F>>CS/C(C=O)=C/N=C(\C)F  23.2 ± 0.7  -6.5 ± 0.7
N/C(O)=C/C(=S)NO>>NC(=O)/C=C(\S)NO  4.9 ± 0.6  3.8 ± 0.6
C=NNC(CN)OC>>C[N-]NC(C=[NH2+])OC  57.6 ± 0.7  56.4 ± 2.1
CC1=CC=CCO1>>C=C1C=CCCO1  71.0 ± 0.3  1.7 ± 0.3
C#CC1=C(N)COBC1=N>>C=C=C1C(=N)BOC=C1N  83.0 ± 0.7  6.1 ± 0.7
C=C(N)C1=C(C)CC1>>C=C1CC/C1=C(/C)N  39.8 ± 0.6  0.7 ± 0.6
COP/C(C#N)=N/CONS>>COPC(=C=N)/N=C\ONS  62.8 ± 0.9  17.7 ± 0.8
C[C@@H]1CN[C@@H]1/C=C/C(O)=C\O>>C[C@@H]1CN[C@@H]1C/C=C(/O)C=O  29.0 ± 0.8  -14.3 ± 0.8
CP(C)CN[O-]>>[CH2-]P(C)CNO  10.8 ± 0.4  8.9 ± 0.4
NC1C=CN=C1C(=S)CCS>>NC1=CC=NC1C(=S)CCS  25.6 ± 0.8  -6.3 ± 0.8